Isomers, calculated energies in kcal/mol (gas phase, no zero-point energy; best shapes found; ±0.6 kcal/mol)

C=CCC(C)CC(N)=O < CC1CCCOC(=N)C1 < C=CCC(C)CC(=N)O
0, 6, 12